Lowest calculated barriers found (electronic energies, gas phase; reactants and products apart; ±0.6 kcal/mol)

CC(C)(C)/C=C/O.NO

| product | barrier (kcal/mol) | reaction energy (kcal/mol) | kind |
|---|---|---|---|
| CC(C)(C)CC=O.[NH3+][O-] | 21 | 16 |  |
| CC(C)(C)CC(O)ON | 46 | -23 | addition |
| CC(C)(C)C(CO)ON | 58 | -15 | addition |

---

COC/C=C/O.NO

| product | barrier (kcal/mol) | reaction energy (kcal/mol) | kind |
|---|---|---|---|
| COCCC=O.[NH3+][O-] | 19 | 16 |  |
| COCC(CO)ON | 62 | -15 | addition |

---

CS(=O)/C=C\O.NO

| product | barrier (kcal/mol) | reaction energy (kcal/mol) | kind |
|---|---|---|---|
| C[S+](O)[CH-]C(O)ON | 31 | 10 | addition |